Isomers by computed energy, eV (gas phase, no zero-point energy; best shapes found; machine-learned potential)

isomer,energy
BC#CSC(=S)C=C,0.00
BC#CSC(=C)C=S,0.24 ± 0.02
BC#CS[C@]12C[C@H]1S2,1.28 ± 0.02
[BH2-]=C1[C]SC2(C=[S+]2)C1,2.21 ± 0.09

isomer,energy
COC1=CCC(CC(=O)O)C(=O)O1,0.00
COC(=O)/C=C\C(C=O)CC(=O)O,0.09 ± 0.02
COC(=O)C[C@H]1OC(O)=C[C@@H]1C=O,0.75 ± 0.02

isomer,energy
C/C=C1/[SiH2]OC=C1O,0.00
CC1[SiH2]/C1=C(/O)C=O,1.78 ± 0.02
C[C@H]1[SiH-][C@@H]1C(=[OH+])C=O,2.21 ± 0.02

isomer,energy
CC(=O)COCO,0.00
COC1COCO1,0.48 ± 0.01
COCOCC=O,0.80 ± 0.01
COCO/C=C/O,1.28 ± 0.01
COCOC1CO1,1.59 ± 0.01
CO[C]OCCO,1.84 ± 0.01